Computed reactions, easiest found (electronic energies, gas phase; reactants and products apart; closed-shell steps only)

CO/C=C(\C)C(C)(C)F

| product | reaction energy (kcal/mol) | barrier (kcal/mol) |
|---|---|---|
| C=C(C)/C(C)=C/OC.F | 13.1 ± 0.6 | 52.0 ± 0.6 |
| CC(C)(F)C(C)(C)C=O | -18.8 ± 0.6 | 77.7 ± 0.7 |

CC[C@H](C)[C@H](C)CS

| product | reaction energy (kcal/mol) | barrier (kcal/mol) |
|---|---|---|
| C=C(C)C(C)CC.S | 17.0 ± 0.6 | 73.5 ± 0.6 |
| C=S.CCC(C)CC | 26.4 ± 0.6 | 79.4 ± 0.6 |
| C.CCC(C)/C=C/S | 17.7 ± 0.6 | 84.5 ± 0.6 |
| CC[C@H](C)[C@H](C)C=S.[H][H] | 33.3 ± 0.6 | 85.5 ± 0.6 |

CC[C@H](C)[C@@H](F)O[C@H](N)CC

| product | reaction energy (kcal/mol) | barrier (kcal/mol) |
|---|---|---|
| CCC(C)C=O.CCC=N.F | 27.2 ± 0.8 | 33.2 ± 0.8 |

CC1=CC1(C)C(C)(C)O

| product | reaction energy (kcal/mol) | barrier (kcal/mol) |
|---|---|---|
| CC(C)=O.CC1=C(C)C1 | 9.8 ± 0.4 | 43.8 ± 0.4 |
| CC(C)=O.CC1=CC1C | 12.8 ± 0.4 | 49.4 ± 0.4 |
| CC1(C)O[C@]2(C)C[C@]12C | -13.9 ± 0.4 | 54.3 ± 0.4 |
| C=C=CC(C)C(C)(C)O | -15.0 ± 0.4 | 65.1 ± 2.0 |
| C.CC(=O)C1(C)C=C1C | 4.9 ± 0.4 | 85.6 ± 0.4 |

C/N=C1\CC1N.C=NC(O)=S

| product | reaction energy (kcal/mol) | barrier (kcal/mol) |
|---|---|---|
| C=N[C@]1(N(C)C(O)=S)C[C@@H]1N | -42.6 ± 0.8 | 32.5 ± 0.8 |
| C=NC(=S)O/C(=N\C)C(C)N | -40.6 ± 0.8 | 33.2 ± 0.8 |

OC1(S)CCNS1

| product | reaction energy (kcal/mol) | barrier (kcal/mol) |
|---|---|---|
| OC(=S)CCNS | 1.6 ± 0.5 | 32.7 ± 0.5 |
| O.S=C1CCNS1 | 2.7 ± 0.5 | 38.5 ± 0.5 |
| O=C1CCNS1.S | 1.3 ± 0.5 | 40.4 ± 0.5 |
| O=C(S)CCNS | -0.4 ± 0.5 | 48.6 ± 0.5 |
| OC1=CCNS1.S | 22.1 ± 0.5 | 59.4 ± 0.5 |
| CCNSC(O)=S | -4.5 ± 0.5 | 73.2 ± 0.5 |

C=C[C@H]1/C(=C(/C)F)[C@H]1CCC

| product | reaction energy (kcal/mol) | barrier (kcal/mol) |
|---|---|---|
| C\C=C/C(/C=C/CC)=C(/C)F | -20.5 ± 0.8 | 30.8 ± 0.8 |
| C=C/C=C(/CCCC)C(=C)F | -17.9 ± 0.8 | 57.0 ± 2.2 |
| CCCC1C=CC/C1=C(/C)F | -34.2 ± 0.8 | 61.2 ± 0.8 |
| C=CC(=C=C(C)F)CCCC | -3.9 ± 0.8 | 76.1 ± 0.8 |

O[C@H](C(=S)Br)[C@@]1(Cl)CO1

| product | reaction energy (kcal/mol) | barrier (kcal/mol) |
|---|---|---|
| O=C1CS[C@](Cl)(Br)[C@H]1O | -34.7 ± 0.6 | 27.9 ± 0.6 |
| OC/C(Cl)=C(/O)C(=S)Br | -12.5 ± 0.6 | 60.5 ± 0.6 |
| Br.O=CC1(Cl)CO1.[C-]#[S+] | 52.9 ± 0.7 | 60.8 ± 0.7 |
| O/C(=C(/S)Br)C1(Cl)CO1 | 1.8 ± 0.6 | 61.2 ± 0.6 |
| O[C@@]1([C@@H](Cl)C(=S)Br)CO1 | -1.6 ± 0.6 | 68.2 ± 0.6 |

C=C(Cl)C(C)C

| product | reaction energy (kcal/mol) | barrier (kcal/mol) |
|---|---|---|
| C#CC(C)C.Cl | 31.4 ± 0.4 | 67.3 ± 0.4 |
| C=C=C(C)C.Cl | 29.1 ± 0.4 | 69.7 ± 0.4 |
| C[C@H]1C[C@@]1(C)Cl | 6.9 ± 0.4 | 84.0 ± 2.0 |

NC(O)=C=O.O=CC1=[PH]=C1F

| product | reaction energy (kcal/mol) | barrier (kcal/mol) |
|---|---|---|
| NC(=O)C(=O)[C@]1(F)P[C@H]1C=O | -86.3 ± 0.8 | 3.5 ± 0.8 |

N/C=C\C=C\P.O=C(O)CF

| product | reaction energy (kcal/mol) | barrier (kcal/mol) |
|---|---|---|
| NC(C/C=C/P)O/C(O)=C\F | 15.2 ± 0.8 | 42.1 ± 0.8 |
| N=C/C=C\CP.OC(O)=CF | 27.4 ± 0.8 | 45.9 ± 0.8 |
| NC=C=CC(P)C(O)(O)CF | 14.2 ± 0.8 | 47.4 ± 0.8 |
| NCC(/C=C/P)OC(=O)CF | -7.3 ± 0.8 | 53.3 ± 0.8 |

C/C=C(/N)N=C1CC1

| product | reaction energy (kcal/mol) | barrier (kcal/mol) |
|---|---|---|
| C=C/C(N)=N\C1CC1 | -16.6 ± 0.6 | 27.6 ± 0.6 |
| CC1C(N)=NC12CC2 | -14.6 ± 0.6 | 33.8 ± 0.6 |